Computed reactions, easiest found (gas phase, no zero-point energy; products apart; closed-shell steps only; from a machine-learned potential, ±0.6 kcal/mol)

Reactions of CO/C(O)=C(\S)C#CF

| product | barrier (kcal/mol) | reaction energy (kcal/mol) | kind |
|---|---|---|---|
| COC(=O)C(S)=C=CF | 23.8 | -37.5 | [1,5] hydrogen shift |
| CO.O=C=C(S)C#CF | 44.4 | 24.3 | loss of methanol |
| COC1(O)SC1=C=CF | 47.8 | -5.0 |  |
| CC(S)(C#CF)C(=O)O | 66.5 | -30.9 | [1,3] shift of a group |


Reactions of CCN1NCC/C1=N\C

| product | barrier (kcal/mol) | reaction energy (kcal/mol) | kind |
|---|---|---|---|
| C/C=N/C(CCN)=N/C | 78.0 | -9.1 |  |
| CC[NH+]1NCC=C1[N-]C | 79.8 | 41.4 | hydrogen shift |